Lowest calculated barriers found (gas phase, no zero-point energy; products apart; ±0.6 kcal/mol)

From CC=C=CC(N)CC
→ C#CCC.CCC=N: Ea = 52 kcal/mol; energy change 20 kcal/mol
→ C/C=C\C=C\N.C=C: Ea = 56 kcal/mol; energy change 9 kcal/mol
→ CC#C/C=C\CC.N: Ea = 57 kcal/mol; energy change 11 kcal/mol
→ C=C=CC.CCC=N: Ea = 74 kcal/mol; energy change 20 kcal/mol
→ CC.CC=C=CC=N: Ea = 104 kcal/mol; energy change 15 kcal/mol

* * *

From CCCC(O)/C(C)=C\N
→ CCC/C=C(\C)C=N.O: Ea = 37 kcal/mol; energy change 7 kcal/mol
→ CCC/C=C(/C)C=N.O: Ea = 42 kcal/mol; energy change 8 kcal/mol
→ C/C(C=O)=C/N.CCC: Ea = 82 kcal/mol; energy change 3 kcal/mol